Calculated reactions, lowest barriers found (gas phase, no zero-point energy; relative to separate molecules; from a machine-learned potential)

product, barrier, reaction energy (kcal/mol)

# C=C/C=C/C(=O)OC.C=CC(=C)C
C=C[C@]1(C)CC=C[C@H](C(=O)OC)C1	24.1 ± 0.5	-35.0 ± 0.5
C=C[C@H]1C=C(OC)OC[C@H]1C(=C)C	41.1 ± 0.5	0.4 ± 0.5
C=C/C=C/C(=O)OCC(C)(C)C=C	56.9 ± 2.1	-21.3 ± 0.5